Isomers by computed energy, eV (electronic energies, gas phase; best shapes found; from a machine-learned potential)

CCNC1(C=S)SCCN1Cl < C/C=N/C(=C\S)N(Cl)CCS < CC/N=C(\C=S)N(Cl)CCS < C/C=N\C1(N(Cl)CCS)CS1 < C=N/C(=C/SC)N(Cl)CCS < CC/N=C(\C=S)[N-]CC[SH+]Cl
0.00, 0.43 ± 0.04, 0.52 ± 0.04, 0.55 ± 0.04, 0.66 ± 0.04, 2.04 ± 0.09

CN1C=NC[C@H](O)[C@H]1Cl < CN(/C=N\CC=O)CCl < C/N=C\N(C)C(Cl)C=O < CN1C=[NH+]C[C@H]([O-])[C@H]1Cl
0.00, 0.92 ± 0.03, 1.03 ± 0.03, 1.45 ± 0.03

C/C=C(CC)/C(C)=N/C < C/C=C1\CCC1(C)NC < CC[C@]12CC[C@@]1(C)N2C
0.00, 0.56 ± 0.03, 0.94 ± 0.03

CC1(C)NCCP1 < CC(C)(N)P1CC1 < C=CPC(C)(C)N < C=C[P-]C(C)(C)[NH3+]
0.00, 0.47 ± 0.02, 0.61 ± 0.02, 2.27 ± 0.02

CB(CF)C1CCPC1 < CB(CF)C1(C)CP1C < C=C(CPC)B(C)CF
0.00, 0.30 ± 0.03, 0.62 ± 0.03

CC1(CN)OCC=NO1 < C[C@]12CN[C@H](CO1)NO2 < C/C(=C\N)O/N=C\CO < C=C(CN)O/N=C\CO < C=C(CN)OCCN=O
0.00, 0.01 ± 0.03, 0.63 ± 0.03, 0.75 ± 0.03, 1.33 ± 0.03